Lowest calculated barriers found (gas phase, electronic energies; products apart; closed-shell steps only; from a machine-learned potential, ±0.7 kcal/mol)

**COC(C)(C(C)=N)C(C)C**

| product | barrier (kcal/mol) | reaction energy (kcal/mol) |
|---|---|---|
| CC(=N)C(C)=C(C)C.CO | 74.9 | +16.0 |
| CC#N.COC(C)C(C)C | 102.5 | +5.7 |
| C.COC(C)(C#N)C(C)C | 102.7 | +4.5 |